Easiest reactions found, calculated (gas phase, no zero-point energy; relative to separate molecules; from a machine-learned potential, ±0.8 kcal/mol)

C1=NC2=C(C1)C2.O=CC1=CC1=O

| product | barrier (kcal/mol) | reaction energy (kcal/mol) | kind |
|---|---|---|---|
| C=C1N=CC[C@@]12[C@H]1C(=O)[C@]12C=O | 0 | -96 |  |
| O=C1C2=CO[C@@]34C[C@@]3(CC=N4)[C@@H]12 | 0 | -75 | [4+2] cycloaddition |
| O=C1C2=CO[C@@]34CC=N[C@@]3(C4)[C@@H]12 | 5 | -75 | [4+2] cycloaddition |
| O=C=C1C(=O)[C@@H]1[C@@]12C[C@@H]1CC=N2 | 9 | -91 | addition |
| O=C1C=C1[C@@H](O)[C@]12CC1=CC=N2 | 20 | -43 | addition |